Computed reactant, transition state and product (gas phase, electronic energies; machine-learned potential, ±0.7 kcal/mol)

C=C(O)/C(CS)=C(/Br)CF → OC1=C(CS)C(Br)(CF)C1 (ring closure (ring of 4))

Reactant (Å):
C 0.26 -0.69 1.82
C 0.55 0.28 0.95
O 1.28 1.39 1.24
C 0.20 0.21 -0.48
C 1.37 0.03 -1.41
S 1.92 -1.70 -1.50
C -1.07 0.26 -0.88
Br -1.55 -0.06 -2.68
C -2.29 0.50 -0.03
F -2.01 1.34 1.03
H 0.57 -0.64 2.86
H -0.30 -1.55 1.50
H 1.53 1.37 2.17
H 2.20 0.66 -1.07
H 1.11 0.30 -2.43
H 2.20 -1.83 -0.20
H -3.06 0.98 -0.63
H -2.68 -0.43 0.37

Transition state (Å), 33.6 kcal/mol above it:
C -0.31 -0.85 1.56
C 0.65 0.01 0.98
O 1.64 0.67 1.63
C 0.37 0.16 -0.36
C 1.29 0.47 -1.49
S 2.32 -0.94 -2.01
C -1.00 -0.19 -0.39
Br -1.63 -1.17 -1.93
C -2.16 0.67 0.08
F -1.84 1.42 1.19
H -0.63 -0.71 2.60
H -0.44 -1.83 1.15
H 1.74 0.29 2.51
H 1.94 1.30 -1.22
H 0.73 0.76 -2.38
H 3.03 -1.01 -0.88
H -2.43 1.36 -0.72
H -3.02 0.04 0.32

Product (Å), at -1.9 kcal/mol:
C -0.55 -0.89 1.34
C 0.79 -0.30 1.01
O 1.94 -0.24 1.71
C 0.47 0.15 -0.21
C 1.18 0.86 -1.30
S 2.37 -0.19 -2.20
C -0.94 -0.34 -0.06
Br -1.45 -1.74 -1.35
C -2.06 0.67 -0.12
F -1.82 1.66 0.81
H -1.09 -0.43 2.17
H -0.59 -1.98 1.41
H 1.81 -0.65 2.57
H 1.70 1.74 -0.93
H 0.47 1.19 -2.06
H 3.16 -0.42 -1.15
H -2.12 1.13 -1.10
H -3.01 0.20 0.12

Changing bonds at start, saddle and product (Å; atoms numbered as listed): C1-C7 3.16, 2.18, 1.56


C#CC1(C=O)N=C1C=C → O=CC1=C=CCC=C=N1 ([3,3] sigmatropic shift)

Reactant (Å):
C 2.96 -0.49 1.01
C 1.80 -0.65 0.71
C 0.42 -0.86 0.38
C -0.36 -1.81 1.24
O -1.54 -2.01 1.07
N 0.03 -0.90 -1.13
C -0.33 0.08 -0.45
C -1.04 1.34 -0.52
C -1.58 1.75 -1.67
H 3.98 -0.35 1.27
H 0.21 -2.30 2.04
H -1.11 1.92 0.39
H -2.12 2.69 -1.73
H -1.50 1.15 -2.56

Transition state (Å), 34.0 kcal/mol above it:
C -0.32 -1.33 -1.21
C 0.44 -0.33 -1.24
C 0.94 0.70 -0.48
C 0.69 2.12 -0.75
O 0.95 3.01 0.02
N 1.80 0.36 0.73
C 0.64 0.20 1.14
C -0.60 -0.30 1.44
C -0.90 -1.51 0.83
H -0.56 -2.25 -1.71
H 0.24 2.32 -1.74
H -1.36 0.40 1.77
H -1.92 -1.85 0.84
H -0.14 -2.29 0.81

Product (Å), at 5.9 kcal/mol:
C -0.21 -1.37 -0.75
C 0.23 -0.16 -1.08
C 0.84 0.90 -0.58
C 0.83 2.27 -1.09
O 1.33 3.21 -0.52
N 1.50 0.58 0.71
C 0.57 0.10 1.38
C -0.56 -0.54 1.59
C -0.96 -1.59 0.55
H 0.11 -2.24 -1.31
H 0.30 2.39 -2.06
H -1.29 -0.18 2.31
H -2.04 -1.50 0.43
H -0.77 -2.62 0.87

Changing bonds at start, saddle and product (Å; atoms numbered as listed): C3-C7 1.46, 1.72, 2.13; C1-C9 5.73, 2.13, 1.52


NC(=O)COC(F)(F)F.[C-]#N → C#N.N=C([O-])COC(F)(F)F (hydrogen transfer between molecules)

Reactant (Å):
C 0.24 0.48 -0.01
C -0.97 0.24 0.89
O -1.96 0.95 0.84
N -0.79 -0.80 1.72
O 0.01 1.55 -0.93
C -0.42 1.19 -2.13
F 0.53 0.57 -2.86
F -0.78 2.28 -2.79
F -1.46 0.35 -2.10
H 0.52 -0.44 -0.53
H 1.09 0.77 0.60
H 0.11 -1.32 1.74
H -1.52 -0.98 2.38
C 1.85 -2.05 1.58
N 2.95 -2.46 1.48

Transition state (Å), 7.9 kcal/mol above it:
C 0.25 0.55 -0.05
C -0.94 0.25 0.88
O -1.94 0.97 0.85
N -0.67 -0.80 1.66
O -0.03 1.62 -0.97
C -0.47 1.25 -2.16
F 0.49 0.65 -2.91
F -0.85 2.34 -2.83
F -1.49 0.40 -2.13
H 0.55 -0.35 -0.59
H 1.09 0.89 0.54
H 0.54 -1.53 1.71
H -1.44 -0.96 2.30
C 1.64 -2.18 1.77
N 2.65 -2.76 1.82

Product (Å), at 7.1 kcal/mol:
C 0.23 0.63 -0.06
C -0.94 0.30 0.88
O -1.94 1.03 0.87
N -0.66 -0.77 1.60
O -0.07 1.69 -1.00
C -0.50 1.31 -2.18
F 0.46 0.70 -2.92
F -0.89 2.38 -2.87
F -1.52 0.45 -2.15
H 0.56 -0.26 -0.61
H 1.07 1.01 0.52
H 0.74 -1.74 1.73
H -1.43 -0.93 2.24
C 1.67 -2.40 1.85
N 2.62 -3.05 1.98

Changing bonds at start, saddle and product (Å; atoms numbered as listed): N4-H12 1.04, 1.42, 1.71; H12-C14 1.90, 1.27, 1.14